Substitution at carbon, calculated barrier and reaction energy (gas phase, no zero-point energy; relative to separate molecules; products in contact; closed-shell steps only; ±0.5 kcal/mol)

(barrier, reaction energy; kcal/mol)
C=COC.COCCl | C=C[O+](C)COC.[Cl-] | 43.7 | 35.7
CC(C)CCl.NN | CC(C)C[NH2+]N.[Cl-] | 53.8 | -12.1
CCCl.NO | CC[NH2+]O.[Cl-] | 50.3 | -13.4
NN.[SiH3]CCl | N[NH2+]C[SiH3].[Cl-] | 50.7 | -11.5
FC(F)CCl.NN | N[NH2+]CC(F)F.[Cl-] | 54.6 | -12.7
C#CCCCl.NN | C#CCC[NH2+]N.[Cl-] | 51.1 | -12.5